Isomers by computed energy, kcal/mol (gas phase, no zero-point energy; best shapes found; ±0.5 kcal/mol)

NCC1=NNCN1  0
N/C=C1\NCNN1  13
C=N/C(=C\N)NN  20
N=C[C-]1NNC[NH2+]1  46